Calculated reactions, lowest barriers found (gas phase, no zero-point energy; products apart; closed-shell steps only; machine-learned potential)

# N/N=C\C1CO1
→ N=N/C=C\CO: activation energy 25.9 ± 0.4 kcal/mol   energy change -8.0 ± 0.4 kcal/mol
→ N=N/C=C/CO: activation energy 43.0 ± 0.4 kcal/mol   energy change -7.6 ± 0.4 kcal/mol
→ CO/C=C\N=N: activation energy 50.4 ± 2.0 kcal/mol   energy change -1.5 ± 0.4 kcal/mol
→ OC1C=NNC1: activation energy 56.0 ± 0.4 kcal/mol   energy change -27.8 ± 0.4 kcal/mol
→ NN=C=CCO: activation energy 77.0 ± 0.4 kcal/mol   energy change +0.2 ± 0.4 kcal/mol
→ NN[C]C1CO1: activation energy 77.9 ± 0.4 kcal/mol   energy change +32.2 ± 0.4 kcal/mol


# N/N=C/Oc1ccccc1
→ [NH3+]/N=[C-]/Oc1ccccc1: activation energy 53.4 ± 0.7 kcal/mol   energy change +47.0 ± 0.7 kcal/mol


# N#C/C=N\N
→ N=C=CN=N: activation energy 48.1 ± 0.4 kcal/mol   energy change +29.6 ± 0.3 kcal/mol
→ N=NC1C=N1: activation energy 69.3 ± 2.0 kcal/mol   energy change +46.1 ± 0.3 kcal/mol
→ N#C[CH-][NH+]=N: activation energy 72.0 ± 0.3 kcal/mol   energy change +19.0 ± 0.3 kcal/mol
→ c1cn[nH]n1: activation energy 73.2 ± 2.0 kcal/mol   energy change -13.5 ± 0.4 kcal/mol


# N/N=C/c1ccccc1
→ N.N#Cc1ccccc1: activation energy 61.0 ± 0.6 kcal/mol   energy change -17.8 ± 0.6 kcal/mol
→ N=NCc1ccccc1: activation energy 69.5 ± 0.7 kcal/mol   energy change +8.9 ± 0.6 kcal/mol


# N/N=C/O
→ NNC=O: activation energy 35.5 ± 0.3 kcal/mol   energy change -11.6 ± 0.3 kcal/mol
→ [NH3+]/N=[C-]/O: activation energy 54.3 ± 0.3 kcal/mol   energy change +47.6 ± 0.3 kcal/mol
→ N=NCO: activation energy 73.5 ± 0.3 kcal/mol   energy change +8.4 ± 0.3 kcal/mol


# NC/C=N/N
→ N.N#CCN: activation energy 60.7 ± 0.4 kcal/mol   energy change -19.7 ± 0.3 kcal/mol
→ N/C=C/NN: activation energy 64.8 ± 0.4 kcal/mol   energy change +8.3 ± 0.3 kcal/mol
→ C=CN=N.N: activation energy 69.1 ± 0.3 kcal/mol   energy change +17.3 ± 0.3 kcal/mol
→ N=NCCN: activation energy 70.2 ± 0.3 kcal/mol   energy change +4.5 ± 0.3 kcal/mol
→ NC1CN1N: activation energy 71.1 ± 0.3 kcal/mol   energy change +18.3 ± 0.3 kcal/mol
→ N=N/C=C/N.[H][H]: activation energy 84.9 ± 2.0 kcal/mol   energy change +30.2 ± 0.3 kcal/mol


# N/N=C\C=O
→ N=N/C=C\O: activation energy 10.9 ± 0.3 kcal/mol   energy change +8.1 ± 0.3 kcal/mol
→ N[NH+]=C=C[O-]: activation energy 83.7 ± 0.4 kcal/mol   energy change +39.9 ± 0.3 kcal/mol


# N/C=N\N
→ [NH-]NC=[NH2+]: activation energy 64.2 ± 0.3 kcal/mol   energy change +25.1 ± 0.3 kcal/mol
→ N[C]NN: activation energy 68.8 ± 0.3 kcal/mol   energy change +26.6 ± 0.3 kcal/mol
→ N=CN=N.[H][H]: activation energy 79.1 ± 0.3 kcal/mol   energy change +43.9 ± 0.3 kcal/mol


# N/N=C/c1ccco1
→ N.N#Cc1ccco1: activation energy 59.1 ± 0.6 kcal/mol   energy change -15.1 ± 0.6 kcal/mol
→ N=NCc1ccco1: activation energy 68.7 ± 0.6 kcal/mol   energy change +8.9 ± 0.6 kcal/mol
→ N/N=C/C=C=CC=O: activation energy 91.1 ± 0.6 kcal/mol   energy change +28.0 ± 0.6 kcal/mol
→ N=N/C=C1/CC=CO1: activation energy 92.5 ± 0.6 kcal/mol   energy change +21.0 ± 0.6 kcal/mol
→ C=C=CC(=O)/C=N/N: activation energy 95.0 ± 0.6 kcal/mol   energy change +26.8 ± 0.6 kcal/mol


# CC(C)(C)/C=N/N
→ CC(C)(C)C#N.N: activation energy 60.5 ± 0.5 kcal/mol   energy change -21.4 ± 0.5 kcal/mol
→ CC(C)(C)CN=N: activation energy 70.1 ± 0.5 kcal/mol   energy change +4.8 ± 0.5 kcal/mol
→ CC(C)(C)/C=[NH+]/[NH-]: activation energy 70.7 ± 0.5 kcal/mol   energy change +24.9 ± 0.5 kcal/mol
→ CC(C)(C)C#[N+][NH-].[H][H]: activation energy 72.9 ± 0.5 kcal/mol   energy change +55.4 ± 0.5 kcal/mol


# N/N=C\[N+](=O)[O-]
→ N=N/C=[N+](/[O-])O: activation energy 16.2 ± 0.5 kcal/mol   energy change +15.9 ± 0.4 kcal/mol
→ N/N=C\ON=O: activation energy 51.3 ± 0.5 kcal/mol   energy change -1.6 ± 0.4 kcal/mol


# CO/C=N\N
→ C[NH2+]/N=C\[O-]: activation energy 54.1 ± 0.4 kcal/mol   energy change -2.9 ± 0.4 kcal/mol
→ CO.[C-]#[N+]N: activation energy 74.4 ± 0.4 kcal/mol   energy change +33.7 ± 0.4 kcal/mol
→ C=NN.C=O: activation energy 92.0 ± 0.3 kcal/mol   energy change +19.2 ± 0.3 kcal/mol